Computed activation energies (gas phase, no zero-point energy; relative to separate molecules; from a machine-learned potential, ±1 kcal/mol)

C/C=C\Cc1ccc[cH:1][cH:2]1.C[N+](=[CH2:3])[O-:4] → C/C=C\CC1=CC=C[C@@H:1]2[C@H:2]1[CH2:3]N(C)[O:4]2 ([3+2] cycloaddition): formed C1-O4, C2-C3; barrier 24.2 kcal/mol